Computed reactions, easiest found (gas phase, no zero-point energy; reactants and products apart; closed-shell steps only)

NC#CPO.NCCCNO
1. N[C]C(NCCCNO)PO; ΔE 3.9 ± 0.8 kcal/mol, Ea = 65.3 ± 2.1 kcal/mol

C/C=C(/CC)C(C)(C)CSC
1. C.C=C/C(CC)=C(/C)CSC; ΔE 10.8 ± 0.8 kcal/mol, Ea = 80.0 ± 0.8 kcal/mol

FC1CC(=S)O1.S=NC1(Cl)CS1
1. F[C@H]1C/C(=[S+]\N([S-])[C@@]2(Cl)CS2)O1; ΔE 14.9 ± 2.2 kcal/mol, Ea = 15.2 ± 2.2 kcal/mol
2. F[C@H]1C[C@]2(CSC(Cl)=NSS2)O1; ΔE -55.2 ± 2.2 kcal/mol, Ea = 36.1 ± 2.2 kcal/mol

C=C(CCCN)C(O)CC
1. C=CCCCN.CCC=O; ΔE 17.5 ± 0.7 kcal/mol, Ea = 94.3 ± 0.7 kcal/mol
2. C=C(C=O)CCCN.CC; ΔE 11.1 ± 0.7 kcal/mol, Ea = 96.3 ± 0.7 kcal/mol
3. C=C(CC)C(O)CC.C=N; ΔE 23.4 ± 0.7 kcal/mol, Ea = 108.0 ± 0.7 kcal/mol

O=NC1CNC(=C=S)O1
1. O=[N+]=CCNC([O-])=C=S; ΔE 2.8 ± 2.1 kcal/mol, Ea = 28.4 ± 2.1 kcal/mol
2. C=NC(=C=S)O/C=N\O; ΔE -2.7 ± 0.6 kcal/mol, Ea = 35.5 ± 0.6 kcal/mol
3. [O-]NC1CN=C(C#[S+])O1; ΔE 8.2 ± 2.1 kcal/mol, Ea = 38.9 ± 0.7 kcal/mol
4. O=NC1CN=C(C=S)O1; ΔE -25.4 ± 0.6 kcal/mol, Ea = 48.2 ± 2.1 kcal/mol
5. O/N=C1\CNC(=C=S)O1; ΔE -17.2 ± 0.7 kcal/mol, Ea = 64.0 ± 0.7 kcal/mol

C=C(S)/C(=C/C)S/C=N/C
1. CC=C=C(S)CN(C)C=S; ΔE 5.1 ± 0.7 kcal/mol, Ea = 32.0 ± 0.7 kcal/mol
2. C=CC(=S)C(=C)S.C=NC; ΔE 25.4 ± 0.7 kcal/mol, Ea = 60.9 ± 0.7 kcal/mol
3. C=C/C(S/C=N/C)=C(\C)S; ΔE -1.8 ± 0.7 kcal/mol, Ea = 69.1 ± 0.7 kcal/mol

OC1=C=C2NC2CSC1
1. O=C1C=C2NC2CSC1; ΔE -40.7 ± 0.6 kcal/mol, Ea = 31.3 ± 0.6 kcal/mol
2. O/C1=C/SCCNC#C1; ΔE -19.2 ± 0.7 kcal/mol, Ea = 39.0 ± 0.6 kcal/mol
3. NC1C#CC(O)=CSC1; ΔE -21.1 ± 0.7 kcal/mol, Ea = 41.4 ± 0.6 kcal/mol
4. NC1C#CC(=O)CSC1; ΔE -30.8 ± 0.7 kcal/mol, Ea = 44.7 ± 0.7 kcal/mol
5. OC1=C=C=NCCSC1; ΔE -30.5 ± 0.6 kcal/mol, Ea = 45.6 ± 0.6 kcal/mol
6. O=C1C#CNCCSC1; ΔE -32.7 ± 0.7 kcal/mol, Ea = 52.8 ± 0.6 kcal/mol

CC[C@H](C)O[C@@H](S)Cl
1. CCC(C)OC=S.Cl; ΔE 1.9 ± 0.6 kcal/mol, Ea = 26.1 ± 0.6 kcal/mol
2. CCC(C)O.S=CCl; ΔE 14.7 ± 0.6 kcal/mol, Ea = 38.7 ± 0.6 kcal/mol
3. C/C=C/C.OC(S)Cl; ΔE 15.2 ± 0.6 kcal/mol, Ea = 64.2 ± 0.6 kcal/mol